Dissociation: 6 computed examples (gas phase, no zero-point energy; products in contact; closed-shell steps only; machine-learned potential)

(barrier, reaction energy; kcal/mol)
- C=C1CN/C1=C(\C)OO → C=C1C[NH+]=C1C(C)=O.[OH-]: 3.6 ± 0.7, +2.2 ± 2.1
- C=C(F)[C@H](N)CO[C@@](C)(N)Cl → C=C(F)C(N)COC(C)=[NH2+].[Cl-]: 19.9 ± 0.8, +4.4 ± 0.8
- CNN(CN=O)[SiH](C)C → C/[NH+]=N/[SiH](C)C.C=N[O-]: 47.2 ± 2.1, +31.0 ± 0.6
- C=CC(Cl)(NCN)ON → C=C/C(=[NH+]\CN)ON.[Cl-]: 13.5 ± 0.6, -4.5 ± 0.6
- C=C(C)[C@H](OC)[C@@](C)(N)Br → C=C(C)C(OC)C(C)=[NH2+].[Br-]: 19.8 ± 0.7, +4.3 ± 0.8
- CC(N)(Br)C1=CC1 → CC(=[NH2+])C1=CC1.[Br-]: 17.3 ± 0.5, +5.6 ± 0.5